Calculated reactions, lowest barriers found (gas phase, no zero-point energy; reactants and products apart; from a machine-learned potential)

C=C1CCN(C=O)O1
→ O=C1CCN=COC1: activation energy 1.43 ± 0.02 eV, ΔE = -1.24 ± 0.02 eV  ([3,3] sigmatropic shift)
→ CC(=O)C/C=N\C=O: activation energy 1.95 ± 0.09 eV, ΔE = -1.44 ± 0.02 eV
→ C=C1CCNC(=O)O1: activation energy 3.32 ± 0.03 eV, ΔE = -2.19 ± 0.02 eV
CCCCC(=O)Cl
→ CCCC=C=O.Cl: activation energy 1.91 ± 0.02 eV, ΔE = 1.26 ± 0.02 eV  (loss of hydrogen chloride)
→ CCC/C=C(/O)Cl: activation energy 3.32 ± 0.02 eV, ΔE = 0.83 ± 0.02 eV  ([1,3] hydrogen shift)
→ CCCCCl.[C-]#[O+]: activation energy 3.63 ± 0.02 eV, ΔE = 0.49 ± 0.02 eV  (loss of carbon monoxide)
→ C=CCC.O=CCl: activation energy 3.80 ± 0.02 eV, ΔE = 1.38 ± 0.02 eV
C=N/C(N)=N/C.N#CC1=C2SCN2O1
→ CN1C(N)=NC[C@@]23SCN2O[C@@]13C#N: activation energy 0.20 ± 0.04 eV, ΔE = -2.98 ± 0.04 eV  ([4+2] cycloaddition)
→ CN1C(N)=NCN=C1C1=C2SCN2O1: activation energy 0.72 ± 0.04 eV, ΔE = -1.40 ± 0.04 eV  ([4+2] cycloaddition)
→ C=NC(=N)N(C)C(=N)C1=C2SCN2O1: activation energy 1.28 ± 0.04 eV, ΔE = -0.46 ± 0.04 eV  (addition)
→ C=N/C(N)=N/CC12SCN1OC2=C=N: activation energy 2.73 ± 0.10 eV, ΔE = -0.89 ± 0.04 eV  (addition)
CCNC(CC)CC(=O)O
→ CCNC(C=C(O)O)CC: activation energy 2.10 ± 0.03 eV, ΔE = 0.88 ± 0.03 eV
→ CCNC(C)CC.O=C=O: activation energy 3.28 ± 0.03 eV, ΔE = -0.19 ± 0.03 eV  (loss of carbon dioxide)
→ CC[C@@H]1CC(=O)[C@@H](C)N1.O: activation energy 3.54 ± 0.03 eV, ΔE = 0.58 ± 0.03 eV  (loss of water)
→ CC.CC/N=C\CC(=O)O: activation energy 4.54 ± 0.03 eV, ΔE = 0.85 ± 0.03 eV  (loss of ethane)
→ CCNC(CC)CO.[C-]#[O+]: activation energy 4.84 ± 0.03 eV, ΔE = 1.10 ± 0.03 eV  (loss of carbon monoxide)